Isomers by computed energy, kJ/mol (electronic energies, gas phase; best shapes found; from a machine-learned potential, ±2 kJ/mol)

C=C=CC(=O)NCC < C=C=C/C(O)=N\CC < C#C/C=C(\O)NCC < C=C=C=C(O)NCC < C#C/C=C(/[O-])[NH2+]CC
0, 61, 75, 130, 141